Computed reactions, easiest found (gas phase, no zero-point energy; products apart; ±3 kJ/mol)

reactant: CCC(NC(=S)SC)ON
product: CCC(/N=C(/S)SC)ON
reaction energy: 60 kJ/mol
barrier: 165 kJ/mol

reactant: CCC(NC(=S)SC)ON
product: CCC(N=C=S)ON.CS
reaction energy: 76 kJ/mol
barrier: 228 kJ/mol